Calculated reactions, lowest barriers found (electronic energies, gas phase; reactants and products apart; closed-shell steps only; from a machine-learned potential)

product, barrier, reaction energy (eV)

**C=NCN1COC=NCC1C**
C=NCN1CN(C=O)CC1C	1.38 ± 0.03	-0.70 ± 0.03  ([1,3] shift of a group)
C[C@H]1C=N[C@@H]2OCN1CN2C	1.98 ± 0.03	-0.33 ± 0.03

**CC1C=CC1=S.NC(F)C(O)O**
C[C@H]1C(=S)C[C@H]1O[C@@H](O)[C@@H](N)F	2.07 ± 0.04	-0.71 ± 0.04  (addition)
C[C@H]1C[C@H](N[C@H](F)C(O)O)C1=S	2.53 ± 0.04	-0.76 ± 0.04  (addition)
C[C@H]1C[C@@H](O[C@H](O)[C@H](N)F)C1=S	2.68 ± 0.04	-0.69 ± 0.04  (addition)
C[C@H]1CC=C1SO[C@H](O)[C@H](N)F	3.21 ± 0.04	0.05 ± 0.04  (addition)

**CN[C@](C)(N)[C@](N)(F)S**
CNC(C)(N)C(N)=S.F	1.14 ± 0.03	-0.09 ± 0.03  (loss of hydrogen fluoride)
CN[C@](C)(N)[C@]([NH3+])(F)[S-]	1.43 ± 0.03	0.59 ± 0.03  ([1,3] hydrogen shift)
CNC(C)(N)C(=N)S.F	1.63 ± 0.03	0.46 ± 0.03  (loss of hydrogen fluoride)
CNC(C)(N)C(=N)F.S	2.06 ± 0.03	0.69 ± 0.03  (loss of hydrogen sulfide)

**C=CC(C)F.CCOC(=S)Br**
CCOC(Br)SC/C=C(/C)F	1.49 ± 0.03	-0.59 ± 0.03  (addition)
CCOC(Br)SC/C=C(\C)F	1.56 ± 0.03	-0.46 ± 0.03  (addition)
C/C=C/CSC(F)(Br)OCC	2.49 ± 0.04	-0.51 ± 0.03

**C=N/C(=C\NC)C(O)F**
C/N=C/C(=N\C)C(O)F	1.36 ± 0.03	-0.10 ± 0.03  ([1,5] hydrogen shift)
CN[C@H]1CN=C1[C@@H](O)F	2.24 ± 0.03	0.39 ± 0.03  (ring closure (ring of 4))
C=[NH+][CH-]/C(=N\C)C(O)F	2.27 ± 0.03	0.88 ± 0.03  ([1,6] hydrogen shift)

**CC1=NC/C(=C/CCl)O1**
C=C=NC/C(O)=C/CCl	2.90 ± 0.03	1.36 ± 0.03
C=C=NCC(=O)CCCl	3.06 ± 0.03	1.04 ± 0.03
CC1=N[C@H]2[C@@H](CCl)[C@H]2O1	3.17 ± 0.03	0.54 ± 0.03
C=C1NC/C(=C/CCl)O1	3.37 ± 0.03	0.67 ± 0.03  ([1,3] hydrogen shift)
CC(=O)/N=C\C=C/CCl	3.56 ± 0.03	0.35 ± 0.03
CC(=O)NC=C=CCCl	4.06 ± 0.03	0.60 ± 0.03

**CC[SiH2]CCl.S[Si@H]1O[C@H]1Cl**
CC[Si@@H](CCl)O[Si@H](S)CCl	1.53 ± 0.03	-4.05 ± 0.03
CC[C@@H](Cl)[SiH2]O[Si@H](S)CCl	1.73 ± 0.03	-3.65 ± 0.03
CC[SiH2]C[C@H](Cl)O[Si@H](S)Cl	1.98 ± 0.09	-3.45 ± 0.03
S[SiH](CC[SiH2]CCl)OCCl	2.04 ± 0.03	-1.96 ± 0.03

**C[C@H]1CS[C@@H](C)[C@@]1(F)S**
C[C@H]1CS[C@@H](C)C1=S.F	1.88 ± 0.03	0.41 ± 0.03  (loss of hydrogen fluoride)
CC1=C(S)C(C)CS1.F	2.39 ± 0.03	0.33 ± 0.03  (loss of hydrogen fluoride)
CC1=C(S)C(C)SC1.F	2.53 ± 0.03	0.39 ± 0.03  (loss of hydrogen fluoride)
C=C[C@@](F)(S)[C@@H](C)CS	3.32 ± 0.03	0.91 ± 0.03
CCSCC(C)C(F)=S	3.32 ± 0.03	0.60 ± 0.03
CCCSC(C)C(F)=S	3.41 ± 0.03	0.57 ± 0.03